Retro-[4+2] cycloaddition: 10 computed examples (gas phase, no zero-point energy; products apart; closed-shell steps only; machine-learned potential, ±0.03 eV)

(barrier, reaction energy; eV)
- O=C1C2=CC1(P)CCO2 → C=C.O=C1C=C(P)C1=O: 0.72, -1.61
- CC1=C=C(C(C)O)OC(=O)C1 → C=C(C)C#CC(C)O.O=C=O: 1.04, -1.06
- COC1=CCN=CS1 → C#N.C=CC(=S)OC: 1.52, 0.47
- CC(=S)C1=CCOCO1 → C=CC(=O)C(C)=S.C=O: 1.60, 0.87
- C[SiH2]C1CNC=C=C1F → C#C/C(F)=C\[SiH2]C.C=N: 1.76, 0.79
- CC1ON=CC(=O)O1 → CC=O.O=C=CN=O: 2.38, 2.17
- C[SiH2]C1CNC=C=C1F → C=C[SiH2]C.N=CC#CF: 2.45, 1.55
- CC1CNCC([SiH2][SiH3])=N1 → C=C(/N=C/C)[SiH2][SiH3].C=N: 2.56, 1.46
- CC1COC=CC1=S → C=CC.O=CC=C=S: 2.79, 1.60
- COC1=CCN=CS1 → C#COC.C=NC=S: 3.53, 2.97